Substituent effects on [R]C(C=C)CCC=C, calculated (electronic energies, gas phase; lowest routes found; from a machine-learned potential)

R = acetyl: C=CCCC(C=C)C(C)=O → CC(=O)C1CC=CCCC1

| R | barrier (kJ/mol) | reaction energy (kJ/mol) |
|---|---|---|
| methyl | 210 ± 1 | -78 ± 1 |
| chloromethyl | 205 ± 3 | -68 ± 3 |
| acetyl | 196 ± 2 | -79 ± 2 |
| acetoxy | 202 ± 2 | -80 ± 2 |
| 2-hydroxyethyl | 201 ± 2 | -79 ± 2 |
| hydroxy | 204 ± 1 | -86 ± 1 |
| trifluoromethyl | 203 ± 3 | -78 ± 3 |